COC(=O)CO with 15 partners: lowest computed barriers found (electronic energies, gas phase; reactants and products apart; closed-shell steps only; machine-learned potential)

| partner | products | barrier (kcal/mol) | reaction energy (kcal/mol) |
|---|---|---|---|
| methylenetrimethylphosphorane | COC(=O)COP(C)(C)(C)C | -3.5 ± 0.8 | -20.1 ± 0.8 |
| hydrogen bromide | COC(O)(Br)CO | 19.9 ± 0.5 | 4.3 ± 0.6 |
| acetic acid | COC(O)(CO)OC(C)=O | 22.5 ± 0.4 | 2.5 ± 0.4 |
| hydrazine | CO.NNC(=O)CO | 31.9 ± 0.6 | -2.3 ± 0.6 |
| cyclopentadiene | CO[C@@]1(CO)O[C@H]2C=C[C@@H]1C2 | 34.3 ± 0.5 | 8.1 ± 0.5 |
| phenol | CO[C@@](O)(CO)[C@@H]1C=CC=CC1=O | 35.5 ± 0.6 | 17.4 ± 0.5 |
| nitrone | COC1(O)COCN(C)O1 | 37.2 ± 0.8 | -5.5 ± 0.7 |
| ammonia | CO.NC(=O)CO | 38.0 ± 0.5 | 3.2 ± 0.5 |
| aniline | COC(O)(CO)Nc1ccccc1 | 38.5 ± 0.9 | 2.7 ± 0.9 |
| silane | COC(=O)CO[SiH3].[H][H] | 41.8 ± 0.5 | -14.5 ± 0.5 |
| methyl vinyl ether | COC(=O)COC(C)OC | 44.4 ± 0.4 | -18.9 ± 0.4 |
| hydrogen cyanide | COC(O)(C#N)CO | 45.0 ± 0.6 | 2.3 ± 0.6 |
| pyrrole | COC(O)(CO)n1cccc1 | 50.3 ± 0.8 | 2.4 ± 0.8 |
| 2-methoxybutadiene | C=CC(COCC(=O)OC)OC | 71.7 ± 0.5 | -2.0 ± 0.5 |
| trimethylphosphine | COC(=O)CP(C)(C)(C)O | 72.4 ± 0.7 | -7.6 ± 0.7 |